Computed reactions, easiest found (gas phase, electronic energies; from a machine-learned potential, ±3 kJ/mol)

reactant: CC1=CN[C@]2(C)N[C@@]1(Br)O2
product: CC1=CNC(C)(Br)NC1=O
barrier: 61 kJ/mol
reaction energy: -198 kJ/mol

reactant: CC1=CN[C@]2(C)N[C@@]1(Br)O2
product: CC1=CNC(C)([O-])[NH+]=C1Br
barrier: 99 kJ/mol
reaction energy: -30 kJ/mol

reactant: CC1=CN[C@]2(C)N[C@@]1(Br)O2
product: CC(=O)N/C(Br)=C(/C)C=N
barrier: 109 kJ/mol
reaction energy: -92 kJ/mol

reactant: CC1=CN[C@]2(C)N[C@@]1(Br)O2
product: CC1=CNC(C)(Br)OC1=N
barrier: 113 kJ/mol
reaction energy: -119 kJ/mol

reactant: CC1=CN[C@]2(C)N[C@@]1(Br)O2
product: CC(=N)O/C(Br)=C(/C)C=N
barrier: 156 kJ/mol
reaction energy: -15 kJ/mol